Loss of acetylene: 10 computed examples (gas phase, no zero-point energy; closed-shell steps only; from a machine-learned potential)

barrier in kcal/mol
C=COC(=O)CC(F)F>>C#C.O=C(O)CC(F)F  63.1 ± 0.6
C=COC(=O)CCC>>C#C.CCCC(=O)O  60.9 ± 0.3
C=COC(=O)Cc1ccc(Cl)cc1>>C#C.O=C(O)Cc1ccc(Cl)cc1  60.0 ± 0.9
C=COC(=O)CC1CO1>>C#C.O=C(O)CC1CO1  61.1 ± 0.4
C=COC(=O)CP(C)C>>C#C.CP(C)CC(=O)O  57.5 ± 0.6
C#CC(C)(F)CBr>>C#C.C=C(F)CBr  107.3 ± 0.5
C=COC(=O)CCC(C)=O>>C#C.CC(=O)CCC(=O)O  87.5 ± 0.4
C=COC(=O)CC(=C)C>>C#C.C=C(C)CC(=O)O  61.1 ± 0.4
C=COC(=O)CC>>C#C.CCC(=O)O  61.3 ± 0.3
C=COC(=O)Cc1ccc(C#N)cc1>>C#C.N#Cc1ccc(CC(=O)O)cc1  85.0 ± 1.0